Isomers, calculated energies in kJ/mol (gas phase, electronic energies; best shapes found; ±3 kJ/mol)

| isomer | energy |
|---|---|
| C=NC(=O)CS | 0 |
| C=N/C(O)=C\S | 48 |
| C=NC1(O)CS1 | 58 |
| C=[NH+]C(=O)C[S-] | 102 |

| isomer | energy |
|---|---|
| CC1=C(F)C=CC1CN | 0 |
| CC1=CC=CC1(F)CN | 4 |
| CC1C=CC(F)=C1CN | 7 |
| CC1(F)C=CC=C1CN | 9 |
| CC1(CN)C=CC=C1F | 13 |

| isomer | energy |
|---|---|
| CB1[C@H]([SiH3])[C@H](O)C[C@H]1C | 0 |
| CB(C(C)C)C([SiH3])C=O | 19 |
| CB(/C([SiH3])=C\O)C(C)C | 39 |

| isomer | energy |
|---|---|
| C=CC/C(C)=N/N/C(C)=N\C | 0 |
| C=CCC(C)N/N=C(/C)N=C | 37 |
| C=CCC(C)/N=N/C(C)=N\C | 44 |
| C=CCC(C)/N=N/[C-](C)[NH+]=C | 121 |

| isomer | energy |
|---|---|
| C#CC/C=N/C(=O)C[N+](=O)[O-] | 0 |
| C#CC/C=N/C(=O)CON=O | 3 |
| C#CC/C=N/C(=O)/C=[N+](/[O-])O | 18 |
| C#CCC1ON2CC(=O)N1O2 | 129 |

| isomer | energy |
|---|---|
| O=C1CC(=O)OCN1 | 0 |
| O=C1C=C(O)OCN1 | 57 |
| C=NC(=O)CC(=O)O | 58 |
| C=NC(=O)C=C(O)O | 85 |
| C=N/C(O)=C\C(=O)O | 98 |
| C=C(O)OCN=C=O | 134 |